Calculated reactions, lowest barriers found (electronic energies, gas phase; reactants and products apart)

{
  "reactant": "C=[O+][O-].COS(=O)(=O)OCCC(=O)O",
  "reactions_ev": [
    {
      "product": "C=O.COS(=O)(=O)OCCC1(O)OO1",
      "barrier": 0.63,
      "reaction_energy": -0.67,
      "error": 0.04
    },
    {
      "product": "COS1(=O)(OCCC(=O)O)OCOO1",
      "barrier": 0.64,
      "reaction_energy": -0.01,
      "error": 0.04,
      "type": "[3+2] cycloaddition"
    },
    {
      "product": "C=O.COS(=O)(=O)[O+]([O-])CCC(=O)O",
      "barrier": 1.09,
      "reaction_energy": 0.93,
      "error": 0.04,
      "type": "substitution at oxygen"
    },
    {
      "product": "O=C(O)CCOS(=O)(=O)OCCOO",
      "barrier": 1.11,
      "reaction_energy": -2.24,
      "error": 0.04,
      "type": "addition"
    },
    {
      "product": "C=O.COS(=O)(=O)OCCC(=O)OO",
      "barrier": 1.14,
      "reaction_energy": -1.19,
      "error": 0.04
    },
    {
      "product": "C=O.C[O+]([O-])S(=O)(=O)OCCC(=O)O",
      "barrier": 2.17,
      "reaction_energy": 0.89,
      "error": 0.1,
      "type": "substitution at oxygen"
    }
  ]
}


{
  "reactant": "C=[O+][O-].COS(=O)(=O)OCC(C)(C)C",
  "reactions_ev": [
    {
      "product": "C=O.COS(=O)(=O)OCC(C)(C)CO",
      "barrier": 0.71,
      "reaction_energy": -3.81,
      "error": 0.04
    }
  ]
}


{
  "reactant": "COS(=O)(=O)OCOC(C)=O.O=CO",
  "reactions_ev": [
    {
      "product": "CC(=O)OC=O.COS(=O)(=O)OCO",
      "barrier": 1.9,
      "reaction_energy": 0.53,
      "error": 0.04
    },
    {
      "product": "C.COS(=O)(=O)OCOC(=O)OC=O",
      "barrier": 3.94,
      "reaction_energy": 0.51,
      "error": 0.04
    }
  ]
}


{
  "reactant": "C=CCCOS(=O)(=O)OC.O=CO",
  "reactions_ev": [
    {
      "product": "COS(=O)(=O)OCCC(C)OC=O",
      "barrier": 1.49,
      "reaction_energy": -0.8,
      "error": 0.04,
      "type": "addition"
    },
    {
      "product": "COS(=O)(=O)OCCCCOC=O",
      "barrier": 2.42,
      "reaction_energy": -0.74,
      "error": 0.04,
      "type": "addition"
    },
    {
      "product": "C=CCCOS(=O)(=O)OC=O.CO",
      "barrier": 3.08,
      "reaction_energy": 0.61,
      "error": 0.04
    },
    {
      "product": "C=CCCOS(=O)(O)(OC)C(=O)O",
      "barrier": 3.53,
      "reaction_energy": 1.94,
      "error": 0.04,
      "type": "addition"
    }
  ]
}


{
  "reactant": "COS(=O)(=O)OCCC(C)=O.O=CO",
  "reactions_ev": [
    {
      "product": "COS(=O)(=O)OCCC(C)(O)OC=O",
      "barrier": 1.68,
      "reaction_energy": -0.37,
      "error": 0.04,
      "type": "addition"
    }
  ]
}


{
  "reactant": "C#[N+][O-].COS(=O)(=O)OC",
  "reactions_ev": [
    {
      "product": "COS1(=O)(OC)OC=NO1",
      "barrier": 1.75,
      "reaction_energy": 0.54,
      "error": 0.03,
      "type": "[3+2] cycloaddition"
    },
    {
      "product": "C=NOCOS(=O)(=O)OC",
      "barrier": 2.09,
      "reaction_energy": -1.05,
      "error": 0.09,
      "type": "addition"
    },
    {
      "product": "COS(=O)(=O)OC.[C-]#[N+]O",
      "barrier": 2.19,
      "reaction_energy": 0.64,
      "error": 0.03,
      "type": "hydrogen shift, carried by another molecule"
    },
    {
      "product": "C#N.COS(=O)(=O)[O+](C)[O-]",
      "barrier": 3.0,
      "reaction_energy": 2.61,
      "error": 0.03,
      "type": "substitution at oxygen"
    },
    {
      "product": "C#[N+][O-].C=O.COS(=O)O",
      "barrier": 4.22,
      "reaction_energy": 1.05,
      "error": 0.03,
      "type": "loss of formaldehyde"
    }
  ]
}